Calculated reaction energies (gas phase, electronic energies; products apart; ±1.4 kJ/mol)

O=[C:1]=CC1=[CH:2]CCO1>>O=[C:1]1C=C2OCC[CH:2]21
formed C1–C2
ΔE +56 kJ/mol

O=C=CC1=C[CH2:1][CH2:2][O:3]1>>O=C=CC(/C=[CH:1]\[CH3:2])=[O:3]
broken C1–H4, C2–O3; formed C2–H4
ΔE -26 kJ/mol

O=[C:1]=[CH:2][C:3]1=C[CH2:4]C[O:5]1>>C(/[C:3]#[CH:2])=[CH:4]/C[OH:5].[O+]#[C-:1]
broken C1–C2, C3–O5, C4–H6; formed O5–H6
ΔE +122 kJ/mol

O=[C:1]=CC1=C[CH2:2]CO1>>O=[CH:1]/C=C1\C=[CH:2]CO1
broken C2–H3; formed C1–H3
ΔE -32 kJ/mol

O=[C:1]=C[C:2]1=CC[CH2:3][O:4]1>>O=[CH:1]C=[C:2]=CC[CH:3]=[O:4]
broken C2–O4, C3–H5; formed C1–H5
ΔE +65 kJ/mol